Calculated reactions (gas phase, no zero-point energy; relative to separate molecules; closed-shell steps only)

C[C@@H]1ON/[C:1](=[CH:2]\N)[C@@H]1[OH:3]>>C[C@@H]1ON[C@@:1]2([CH2:2]N)[C@@H]1[O:3]2
broken O3–H4; formed C1–O3, C2–H4
ΔE 55 ± 3 kJ/mol, barrier 211 ± 3 kJ/mol

N/[CH:5]=C1/[C@H](O)[C@H:2]([CH3:1])[O:3][NH:4]1>>N[C@@H:5](C([C@H](O)[CH:2]=[O:3])=[NH:4])[CH3:1]
broken C1–C2, O3–N4; formed C1–C5
ΔE -145 ± 3 kJ/mol, barrier 224 ± 9 kJ/mol

N/C=C1\N[O:3][C@@H:2]([CH3:1])[C@H]1O>>N/C=C(\N[OH:3])C(O)[CH:2]=[CH2:1]
broken C1–H4, C2–O3; formed O3–H4
ΔE 60 ± 3 kJ/mol, barrier 309 ± 3 kJ/mol


C=[C:1]=CSC.C[C@H]1[C@@H](O)[NH:2]1>>C=[C:1]([CH-]SC)[NH+:2]1C(C)C1O
formed C1–N2
ΔE 66 ± 3 kJ/mol, barrier 126 ± 3 kJ/mol

CSC=[C:2]=[CH2:1].C[C@@H]1N[C@@H]1[OH:3]>>CS/C=[C:2](\[CH3:1])[O:3][C@H]1N[C@H]1C
broken O3–H4; formed C1–H4, C2–O3
ΔE -119 ± 3 kJ/mol, barrier 228 ± 3 kJ/mol